Easiest reactions found, calculated (gas phase, electronic energies; reactants and products apart; closed-shell steps only)

**CN(O)P1CCCC1**
* CN1O[PH]12CCCC2, barrier 46.0 ± 0.6 kcal/mol, reaction energy 14.5 ± 0.6 kcal/mol
* C[NH+]([O-])P1CCCC1, barrier 48.2 ± 0.6 kcal/mol, reaction energy 17.6 ± 0.6 kcal/mol  ([1,2] hydrogen shift)
* C=NP1CCCC1.O, barrier 59.0 ± 0.6 kcal/mol, reaction energy -22.1 ± 0.6 kcal/mol  (loss of water)
* [CH2-][NH+]=P1(O)CCCC1, barrier 75.8 ± 0.7 kcal/mol, reaction energy 12.6 ± 0.6 kcal/mol


**C=CC(=C)C.CC(=O)OC[SiH3]**
* CC(=O)OC[SiH2]CC=C(C)C, barrier 33.1 ± 0.8 kcal/mol, reaction energy -31.2 ± 0.8 kcal/mol  (addition)
* CC1=CCC(C)(OC[SiH3])OC1, barrier 42.8 ± 0.8 kcal/mol, reaction energy -6.4 ± 0.8 kcal/mol  ([4+2] cycloaddition)
* C=C(C)[C@@H]1CO[C@@](C)(O[SiH3])C1, barrier 50.9 ± 0.8 kcal/mol, reaction energy -41.7 ± 0.8 kcal/mol
* C/C=C(\C)C[SiH2]COC(C)=O, barrier 52.0 ± 0.8 kcal/mol, reaction energy -29.8 ± 0.8 kcal/mol  (addition)
* C=C(C)C(C)[SiH2]COC(C)=O, barrier 53.3 ± 0.8 kcal/mol, reaction energy -27.8 ± 0.8 kcal/mol  (addition)
* C=C=C(C)CC(C)(O)OC[SiH3], barrier 54.4 ± 0.8 kcal/mol, reaction energy 17.8 ± 0.8 kcal/mol  (addition)
* C=CC(C)COC(=C)OC[SiH3], barrier 57.3 ± 0.8 kcal/mol, reaction energy 19.1 ± 0.8 kcal/mol  (addition)
* C=C(C)CCCC(=O)OC[SiH3], barrier 80.8 ± 0.8 kcal/mol, reaction energy -19.9 ± 0.8 kcal/mol  (addition)


**COC(C)=O.O=P(O)(O)O**
* COC(C)(O)OP(=O)(O)O, barrier 9.9 ± 0.7 kcal/mol, reaction energy 3.2 ± 0.7 kcal/mol  (addition)
* CC(=O)O.COP(=O)(O)O, barrier 59.9 ± 0.7 kcal/mol, reaction energy 1.1 ± 0.7 kcal/mol


**CC(=O)NCOC(=O)CS(C)(=O)=O**
* C/C(O)=N\COC(=O)CS(C)(=O)=O, barrier 50.9 ± 0.9 kcal/mol, reaction energy 14.3 ± 0.9 kcal/mol  ([1,3] hydrogen shift)
* CC(=O)NCOC(=O)C=S(C)(=O)O, barrier 62.1 ± 0.9 kcal/mol, reaction energy 32.7 ± 0.9 kcal/mol  ([1,3] hydrogen shift)
* C=S(=O)(O)CC(=O)OCNC(C)=O, barrier 66.9 ± 0.9 kcal/mol, reaction energy 44.2 ± 0.9 kcal/mol  ([1,3] hydrogen shift)
* CC(=O)NCO/C(O)=C/S(C)(=O)=O, barrier 68.8 ± 0.9 kcal/mol, reaction energy 15.6 ± 0.9 kcal/mol  ([1,3] hydrogen shift)


**CC[C@@](O)(CN)[C@@H](C)CF**
* C=C(C)C(O)(CC)CN.F, barrier 61.7 ± 0.7 kcal/mol, reaction energy 11.8 ± 0.7 kcal/mol  (loss of hydrogen fluoride)
* CC/C(=C\N)C(C)CF.O, barrier 70.2 ± 0.7 kcal/mol, reaction energy 9.6 ± 0.7 kcal/mol  (loss of water)
* CC.CC(CF)C(=O)CN, barrier 86.9 ± 0.7 kcal/mol, reaction energy 11.2 ± 0.7 kcal/mol  (loss of ethane)
* CCC(=O)C(C)CF.CN, barrier 93.6 ± 0.7 kcal/mol, reaction energy 11.1 ± 0.7 kcal/mol  (loss of methylamine)
* CC.CC(CF)/C(O)=C/N, barrier 110.9 ± 0.7 kcal/mol, reaction energy 15.9 ± 0.7 kcal/mol  (loss of ethane)


**CCC1COC(C)=C1N(C)O**
* C=C1OCC(CC)/C1=N\C.O, barrier 34.5 ± 0.8 kcal/mol, reaction energy -25.4 ± 0.8 kcal/mol  (loss of water)
* C=C=C(C(CC)CO)N(C)O, barrier 83.4 ± 0.8 kcal/mol, reaction energy 26.0 ± 0.8 kcal/mol
* C/C=C(/C(C=O)CC)N(C)O, barrier 102.3 ± 2.1 kcal/mol, reaction energy 5.1 ± 0.8 kcal/mol